Calculated reactions (electronic energies, gas phase; closed-shell steps only)

CC1(C)CSC1N=O

| product | barrier (kcal/mol) | kind |
|---|---|---|
| CC1(C)C=[N+]([O-])SC1 | 32 ± 2 | [1,2] shift of a group |
| CC(C)(C=[N+]=O)C[S-] | 35 ± 2 | ring opening |
| CC1(C)C=[S+]C1[N-]O | 56 ± 2 | [1,5] hydrogen shift |
| CC1(C)CS/C1=N/O | 60 ± 1 | [1,3] hydrogen shift |

CC1C=NOCC1

| product | barrier (kcal/mol) | kind |
|---|---|---|
| C/C=C\N=O.C=C | 67 ± 1 | retro-[4+2] cycloaddition |
| C=CC(C)/C=N\O | 82 ± 1 |  |
| C=CC(C)CN=O | 83 ± 1 |  |
| CC1CCOC1=N | 89 ± 1 |  |